Easiest reactions found, calculated (electronic energies, gas phase; relative to separate molecules; machine-learned potential, ±0.5 kcal/mol)

product, barrier, reaction energy (kcal/mol)

# [C-]#[N+][SiH]1CS1.[C-]#[O+]
[C-]#[N+][SiH]([S-])CC#[O+]	25.7	-0.2
[C-]#[N+][SiH]1SCC1=O	26.1	-6.8
[C-]#[N+][Si]1(O[CH])CS1	60.6	42.5  (addition)
[C-]#[N+][Si]1(C=O)CS1	72.4	3.9  (addition)